Lowest calculated barriers found (gas phase, no zero-point energy; products apart)

C=CC1=C(OC)OCCC1

| product | reaction energy (kJ/mol) | barrier (kJ/mol) |
|---|---|---|
| CC/C=C1/CCCOC1=O | -114 ± 2 | 217 ± 9 |
| C/C=C1/CCCOC12CO2 | 33 ± 2 | 247 ± 9 |

* * *

C=C(C)CC(F)CO

| product | reaction energy (kJ/mol) | barrier (kJ/mol) |
|---|---|---|
| CC1(C)CC(F)CO1 | -51 ± 2 | 224 ± 2 |
| C=C(C)C/C=C/O.F | 48 ± 2 | 267 ± 2 |
| C[C@H]1COC[C@H](F)C1 | -46 ± 2 | 314 ± 2 |
| C=C(C)CC(=C)F.O | 45 ± 2 | 330 ± 2 |
| CC1(C)C[C@H](F)[C@H]1O | -1 ± 2 | 406 ± 2 |